Substituent effects on [R]C(Br)CO, computed (electronic energies, gas phase; closed-shell steps only; lowest routes found; from a machine-learned potential, ±0.5 kcal/mol)

R = trimethylsilyl: C[Si](C)(C)C(Br)CO → C[Si](C)(C)C(O)CBr

barrier, reaction energy (kcal/mol)
amino: 49, 0
methoxy: 54, -3
trimethylsilyl: 56, 3
2-oxopropyl: 56, -2
isopropyl: 57, 1
silyl: 57, 4
aminomethyl: 58, -2
propynyl: 59, 0
mercapto: 59, -1
cyanomethyl: 59, -1
dimethylphosphino: 59, 2
trifluoromethoxy: 60, -7
carboxymethyl: 60, -2
formyl: 61, -1
fluoro: 61, -9
dihydroxyboryl: 62, 3
carboxy: 62, -1
chloro: 63, -5
cyano: 64, -1
difluoromethyl: 66, -1